Isomers, calculated energies in kcal/mol (gas phase, electronic energies; best shapes found; machine-learned potential, ±0.5 kcal/mol)

| isomer | energy |
|---|---|
| [C-]#[N+]C(=C)NC#C | 0.0 |
| C#CNC#[N+][C-]=C | 31.1 |
| C#CNC12CC1=N2 | 42.5 |